Calculated reactions, lowest barriers found (gas phase, electronic energies; reactants and products apart; closed-shell steps only)

Start: NC[C@]1(Cl)CN[C@H](O)C(F)=N1
→ NCC(Cl)(CN)/N=C(/F)C=O: ΔE 14.5 ± 0.8 kcal/mol   barrier 40.2 ± 0.8 kcal/mol
→ Cl.NCC1=NC(F)=C(O)NC1: ΔE 19.5 ± 0.8 kcal/mol   barrier 42.5 ± 0.8 kcal/mol  (loss of hydrogen chloride)
→ Cl.N/C=C1/CNC(O)C(F)=N1: ΔE 13.5 ± 0.8 kcal/mol   barrier 53.5 ± 0.8 kcal/mol  (loss of hydrogen chloride)
→ NCC1(Cl)CN=CC(F)=N1.O: ΔE 10.7 ± 0.8 kcal/mol   barrier 56.3 ± 0.8 kcal/mol  (loss of water)
→ O[C@H]1NC[C@@]2(Cl)CN[C@]1(F)N2: ΔE -5.3 ± 0.8 kcal/mol   barrier 60.5 ± 0.8 kcal/mol
→ NCC(Cl)(CNC=O)/N=C/F: ΔE -4.5 ± 0.8 kcal/mol   barrier 62.7 ± 0.8 kcal/mol
→ C=N.O[C@H]1NCC(Cl)=N[C@@H]1F: ΔE 28.5 ± 0.8 kcal/mol   barrier 66.0 ± 0.8 kcal/mol
Start: CC(C)=C(C)OC=O
→ CC(=O)C(C)(C)C=O: ΔE -2.4 ± 0.3 kcal/mol   barrier 50.2 ± 0.4 kcal/mol  ([1,3] shift of a group)
→ C=C=C(C)C.O=CO: ΔE 27.5 ± 0.3 kcal/mol   barrier 61.0 ± 0.3 kcal/mol  (loss of formic acid)
→ C=C(C)C(C)=O.C=O: ΔE 25.9 ± 0.3 kcal/mol   barrier 63.9 ± 0.5 kcal/mol  (loss of formaldehyde)
→ CC(C)=C(C)O.[C-]#[O+]: ΔE 8.5 ± 0.3 kcal/mol   barrier 65.4 ± 0.3 kcal/mol  (loss of carbon monoxide)
→ CC=C(C)C.O=C=O: ΔE -17.9 ± 0.3 kcal/mol   barrier 76.4 ± 0.4 kcal/mol  (loss of carbon dioxide)
→ CC1=C(C)OC(O)C1: ΔE -0.9 ± 0.3 kcal/mol   barrier 85.3 ± 0.3 kcal/mol
Start: COC(CC(F)F)OC
→ CO.CO/C=C\C(F)F: ΔE 23.2 ± 0.6 kcal/mol   barrier 68.2 ± 0.6 kcal/mol  (loss of methanol)
→ COC(/C=C/F)OC.F: ΔE 23.9 ± 0.6 kcal/mol   barrier 70.3 ± 0.6 kcal/mol  (loss of hydrogen fluoride)
→ C.C=O.O=CCC(F)F: ΔE 17.8 ± 0.7 kcal/mol   barrier 94.7 ± 0.6 kcal/mol
→ COC(O)CC(C)(F)F: ΔE -16.1 ± 0.6 kcal/mol   barrier 117.6 ± 2.1 kcal/mol
Start: COC(CC(=O)O)(OC)C(F)(F)F
→ CO.CO/C(=C/C(=O)O)C(F)(F)F: ΔE 27.0 ± 0.9 kcal/mol   barrier 67.0 ± 0.9 kcal/mol  (loss of methanol)
→ CO.CO/C(=C\C(=O)O)C(F)(F)F: ΔE 23.6 ± 0.9 kcal/mol   barrier 67.0 ± 0.9 kcal/mol  (loss of methanol)
→ COC(C=C(O)O)(OC)C(F)(F)F: ΔE 20.6 ± 0.9 kcal/mol   barrier 75.8 ± 0.9 kcal/mol  ([1,3] hydrogen shift)
→ COC(C=C=O)(OC)C(F)(F)F.O: ΔE 38.0 ± 0.9 kcal/mol   barrier 80.4 ± 0.9 kcal/mol  (loss of water)
→ COC1(OC)CC(=O)OC1(F)F.F: ΔE 7.3 ± 0.9 kcal/mol   barrier 80.8 ± 0.9 kcal/mol  (loss of hydrogen fluoride)
→ COC(CC(F)(F)F)(OC)C(=O)O: ΔE 2.5 ± 0.9 kcal/mol   barrier 108.0 ± 0.9 kcal/mol
Start: CB1OCS1.NNC/C=C\F
→ CB([S-])OC[NH+](N)C/C=C\F: ΔE -8.9 ± 0.8 kcal/mol   barrier 38.5 ± 0.8 kcal/mol
Start: NC(O)CC(=O)CN(O)CF
→ C=C(O)CN(O)CF.NC=O: ΔE 14.5 ± 0.8 kcal/mol   barrier 37.8 ± 0.8 kcal/mol
→ N.O=CCC(=O)CN(O)CF: ΔE 16.2 ± 0.8 kcal/mol   barrier 46.9 ± 0.8 kcal/mol  (loss of ammonia)
→ C=NCF.NC(O)CC(=O)O: ΔE -27.5 ± 0.8 kcal/mol   barrier 61.1 ± 0.8 kcal/mol
→ NC(O)CC(=O)/C=N/CF.O: ΔE -22.7 ± 0.8 kcal/mol   barrier 65.4 ± 0.8 kcal/mol  (loss of water)
→ NC(O)CC(=O)C/N=C\F.O: ΔE -22.9 ± 0.8 kcal/mol   barrier 66.9 ± 0.8 kcal/mol  (loss of water)
Start: C[C@H]1CN[C@@H]1C(N)=C=O
→ CC1C=NC1.NC#CO: ΔE 52.1 ± 0.6 kcal/mol   barrier 51.5 ± 0.7 kcal/mol
→ C[C@H]1CN2C(O)=C(N)[C@H]12: ΔE 9.2 ± 0.7 kcal/mol   barrier 57.6 ± 0.7 kcal/mol
→ C=N.CC1C=C(N)C1=O: ΔE 3.4 ± 0.6 kcal/mol   barrier 62.9 ± 0.7 kcal/mol
Start: C1[O+]=[Si-]1.C=C.CC1=CSC1C
→ CC[Si@]1(CC2=CS[C@H]2C)CO1: ΔE -63.2 ± 0.8 kcal/mol   barrier 34.4 ± 0.8 kcal/mol